Loss of hydrogen bromide, calculated barrier and reaction energy (gas phase, electronic energies; products apart; closed-shell steps only; machine-learned potential)

(barrier, reaction energy; eV)
- CC1=N[C@H](C=S)C[C@]1(Cl)Br → Br.CC1=NC(C=S)C=C1Cl: 2.07 ± 0.03, 0.64 ± 0.03
- CC(Br)(C=C=S)CC=O → Br.CC(=C=C=S)CC=O: 1.66 ± 0.09, 1.14 ± 0.03
- C=CC1=NN(Br)CC1C → Br.C=CC1=C(C)CN=N1: 1.21 ± 0.03, -0.14 ± 0.03
- CC(Cl)C1(Br)CC1 → Br.CC(Cl)=C1CC1: 2.87 ± 0.02, 1.23 ± 0.02
- C=C1BC1C(=O)Br → Br.C=C1BC1=C=O: 1.45 ± 0.02, 0.63 ± 0.02
- CCSC(=N)C(C)Br → Br.C=CC(=N)SCC: 2.51 ± 0.02, 0.90 ± 0.03